Calculated reactions (electronic energies, gas phase; machine-learned potential, ±0.8 kcal/mol)

reaction, barrier (kcal/mol)
C/N=N/C(CN)=C(/C)N>>CN/N=C(/CN)C(C)=N  7.8
C/N=N/C(CN)=C(/C)N>>CN[N-]/C(=C\N)C(C)=[NH2+]  52.5
C/N=N/C(CN)=C(/C)N>>C=N.CNN=C=C(C)N  60.1
CC(S)(Cl)SC=C=C1CCO1>>CC(=S)Cl.S=C/C=C1\CCO1  16.4
CC(S)(Cl)SC=C=C1CCO1>>CC(=S)SC=C=C1CCO1.Cl  30.3
CC(S)(Cl)SC=C=C1CCO1>>CC(=S)Cl.SC=C=C1CCO1  41.3
CC(S)(Cl)SC=C=C1CCO1>>C=C(S)Cl.S=C/C=C1\CCO1  44.9
CC(S)(Cl)SC=C=C1CCO1>>C=C.CC(S)(Cl)SC=C=C=O  58.8